Computed reactions and their energies (gas phase, electronic energies; reactants and products apart; ±2 kJ/mol)

**CBC.FC1CN1**

| product | reaction energy (kJ/mol) |
|---|---|
| C1CN1.CB(C)F | -222 |
| C.CBC1(F)CN1 | -22 |
| CB(C)F.[C]1CN1.[H][H] | +80 |
| CNC(F)B(C)C | -171 |

**BrC1CN1.CBC**

| product | reaction energy (kJ/mol) |
|---|---|
| C.CB[C@H]1N[C@@H]1Br | -24 |
| C.CBC1(Br)CN1 | -24 |
| C[BH-](C)C/[NH+]=C/Br | +4 |
| CNC(Br)B(C)C | -186 |
| C=[NH+][BH-](C)C(C)Br | -189 |
| CBC(Br)NCC | -136 |

**CBC.OCCC1CN1**

| product | reaction energy (kJ/mol) |
|---|---|
| C[BH-](C)C/[NH+]=C\CCO | -18 |
| CB(C)C(CN)CCO | -155 |
| CBCC(CCO)NC | -97 |

**C1N[C@H]1[C@@H]1CO1.CBC**

| product | reaction energy (kJ/mol) |
|---|---|
| CB(C)CNCC1CO1 | -154 |